Isomers by computed energy, kcal/mol (gas phase, electronic energies; best shapes found; machine-learned potential)

| isomer | energy |
|---|---|
| C[C@H]1CSC[C@@]1(N)F | 0.0 |
| CSCC(C)C(=N)F | 14.7 ± 0.6 |
| CCCSCC(=N)F | 15.9 ± 0.6 |
| C[C@H]1CS[CH-][C@@]1([NH3+])F | 67.7 ± 0.6 |

| isomer | energy |
|---|---|
| C=C(C)C1(C)SC1=C | 0.0 |
| C#CC1(C)SC1(C)C | 7.1 ± 0.6 |
| C#CC(C)(S)C(=C)C | 14.8 ± 0.6 |
| CC1=CC[C-]2[SH+]C12C | 36.3 ± 0.6 |

| isomer | energy |
|---|---|
| CNC(=S)N(N)C=O | 0.0 |
| CN(C=O)/C(S)=N/N | 14.9 ± 0.6 |
| CN(C=O)/C([S-])=N/[NH3+] | 15.6 ± 0.6 |
| CN1C(=S)N(N)C1O | 24.6 ± 0.6 |
| C/N=C([S-])/[N+](N)=C/O | 32.4 ± 0.6 |
| C[N+](=C\O)/C([S-])=N/N | 35.7 ± 0.6 |

| isomer | energy |
|---|---|
| CCC1(OC)OC1(C)C | 0.0 |
| C=C(OC)C(C)(C)OC | 5.5 ± 0.4 |
| COC(C)(C)C1CCO1 | 10.4 ± 0.4 |
| COCC(OC)=C(C)C | 12.7 ± 0.4 |

| isomer | energy |
|---|---|
| C[C@H]1CCN2[C@@H]1[C@@H]1CCO[C@@H]12 | 0.0 |
| CCCC/N=C/C1=COCC1 | 4.4 ± 0.8 |
| C#CCCO/C=N/CCCC | 32.5 ± 0.8 |
| CCCCN1C=C2CCOC21 | 38.6 ± 0.8 |

| isomer | energy |
|---|---|
| COC1(O)CCC(=O)N1 | 0.0 |
| COC(=O)CCC(=N)O | 2.7 ± 0.6 |
| CC/C(O)=N\C(=O)OC | 3.4 ± 0.6 |
| COC1(O)CCC(O)=N1 | 10.3 ± 0.6 |